Lowest calculated barriers found (electronic energies, gas phase; products apart; closed-shell steps only; from a machine-learned potential, ±0.8 kcal/mol)

{"reactant": "CC#CCN(C)/C=C/C1CCC1", "reactions_kcal_mol": [{"product": "C=C=CC.CN=C=CC1CCC1", "barrier": 67.2, "reaction_energy": 24.4}]}

---

{"reactant": "CN(/C=C/[N+](=O)[O-])CCC#N", "reactions_kcal_mol": [{"product": "C#CN(C)CCC#N.O=NO", "barrier": 68.4, "reaction_energy": 39.7}]}